COC(=O)/C=C\C=O with 6 partners: lowest calculated barriers found (gas phase, electronic energies; relative to separate molecules; from a machine-learned potential, ±0.03 eV)

| partner | products | barrier (eV) | reaction energy (eV) |
|---|---|---|---|
| methyl vinyl ether | COC1=C[C@@H](C=O)C[C@H](OC)O1 | 0.95 | -0.70 |
| hydrogen fluoride | COC(=O)C(F)/C=C\O | 1.20 | -0.21 |
| hydrazine | COC(=O)/C=C\C(O)NN | 0.93 | -0.72 |
| hydroxylamine | CO/C([O-])=C/C(C=O)[NH2+]O | 0.50 | 0.40 |
| ethanol | CCOC(O)/C=C\C(=O)OC | 1.59 | -0.62 |
| hydrogen bromide | COC(O)(Br)/C=C\C=O | 0.85 | 0.32 |